Computed reactions, easiest found (gas phase, electronic energies; reactants and products apart; closed-shell steps only)

reaction, barrier, reaction energy (kcal/mol)
C=C=C1OC1(CC=O)N=O >> C=C1ON=C(CC=O)C1=O  22.3 ± 0.7  -79.9 ± 0.7
C=C=C1OC1(CC=O)N=O >> C=C=C([O-])C(CC=O)=[N+]=O  27.7 ± 2.1  -4.0 ± 2.1
C=C=C1OC1(CC=O)N=O >> C=C1C(=O)C(CC=O)=[N+]1[O-]  30.6 ± 2.1  -55.2 ± 0.7
C=C=C1OC1(CC=O)N=O >> CC#CO/C(=C\C=O)N=O  59.7 ± 2.1  -4.4 ± 2.1
COC[C@@H]1C(=O)NC(=O)[C@H]1c1ccc(F)cc1 >> COCC1C(=O)NC(O)=C1c1ccc(F)cc1  79.8 ± 1.2  21.9 ± 1.2
N#Cc1ccc([C@@H]2C(=O)NC(=O)[C@@H]2S)cc1 >> N#Cc1ccc([C@@H]2C(O)=NC(=O)[C@@H]2S)cc1  54.7 ± 1.1  16.2 ± 1.1
N#Cc1ccc([C@@H]2C(=O)NC(=O)[C@@H]2S)cc1 >> N#Cc1ccc(/C=C(\O)NC(=O)C=S)cc1  60.7 ± 1.1  30.0 ± 1.1
CC(O)=C=CF.CCC(C)(O)Br >> CC[C@@](C)(Br)O/C(=C/F)[C@H](C)O  62.8 ± 0.8  -20.4 ± 0.8
B/C(C)=C(\C)S.C=NN=C1CC1 >> B[C@@H](C)[C@](C)(S)N(N=C)C1=CC1  50.2 ± 1.0  10.3 ± 0.8
B/C(C)=C(\C)S.C=NN=C1CC1 >> B/C(C)=C(\C)SN(N=C)C1CC1  75.5 ± 0.8  -20.0 ± 0.8
CONC(C)=O >> CO/N=C(\C)O  42.3 ± 0.4  3.4 ± 0.4
CONC(C)=O >> C=O.CC(=N)O  51.0 ± 0.4  -16.9 ± 0.4
CONC(C)=O >> C=C(O)NOC  67.9 ± 0.4  21.8 ± 0.4
CONC(C)=O >> C.CON=C=O  81.0 ± 0.4  25.0 ± 0.4
C/C=C(/Cl)NF >> C=CC(=N)Cl.F  33.9 ± 0.4  -43.2 ± 0.4
C/C=C(/Cl)NF >> CC(F)C(=N)Cl  37.2 ± 2.0  -54.8 ± 0.4
C/C=C(/Cl)NF >> CC=C=NF.Cl  48.8 ± 0.4  20.3 ± 0.4
C/C=C(/Cl)NF >> CC/C(Cl)=N/F  55.6 ± 0.4  -13.8 ± 0.4
C/C=C1\N=C(C)CC1(C)N >> C/C=C1\N=C(C)C=C1C.N  55.1 ± 0.7  8.1 ± 0.7
C/C=C1\N=C(C)CC1(C)N >> CC[C@@]12N=C(C)C[C@]1(C)N2  73.5 ± 0.7  10.9 ± 0.7
C/C=C1\N=C(C)CC1(C)N >> C/C=C1\N[C@@]2(C)C[C@]1(C)N2  80.6 ± 0.7  23.8 ± 0.7
C/C=C1\N=C(C)CC1(C)N >> C=CC1=N[C@@H](C)C[C@@]1(C)N  84.2 ± 0.7  5.4 ± 0.7
C/C=C1\N=C(C)CC1(C)N >> C=C1CC(C)(N)C(CC)=N1  93.8 ± 0.8  2.7 ± 0.7
C/C=C1\N=C(C)CC1(C)N >> C/C=C(\N=C(C)C)C(C)=N  96.6 ± 0.7  13.2 ± 0.7